Calculated barriers for different R in [R]C1C(=O)NC1C (retro-[2+2] cycloaddition) (electronic energies, gas phase; products apart; lowest routes found; ±0.5 kcal/mol)

R = fluoro: C[C@@H]1NC(=O)[C@@H]1F → C/C=C\F.N=C=O

| R | barrier (kcal/mol) | reaction energy (kcal/mol) |
|---|---|---|
| methoxymethyl | 53.8 | +12.0 |
| methyl | 49.6 | +11.7 |
| H | 50.0 | +11.6 |
| fluoro | 51.4 | +7.1 |
| fluoromethyl | 49.5 | +12.5 |